Isomers, calculated energies in kJ/mol (electronic energies, gas phase; best shapes found)

CCNC(S)C(C)=O < CCN[C@@H]1S[C@]1(C)O < CCN/C(S)=C(\C)O < CC[NH2+]C([S-])C(C)=O < CCN[C@@H]1O[C@]1(C)S
0, 28 ± 2, 30 ± 2, 50 ± 2, 90 ± 2

COC(=N)/P=C/PC < C=P/C(=N/PC)OC < COC1=NP1CPC
0, 23 ± 2, 29 ± 2

CC(=C/CN)/C(O)=N/O < CC1=CCNC1(O)NO < CC(/C=C\N)=C(\O)NO < C/C(CC=N)=C(\O)NO
0, 1 ± 3, 45 ± 3, 51 ± 3

C=C(C(C)=N)C(C)=O < Cc1noc(C)c1C < C=C1C(C)=NOC1C < C=C1NOC(C)C1=C < C=CC(=C)C(C)N=O < C/C(N=O)=C1\CC1C
0, 11 ± 2, 99 ± 2, 184 ± 2, 242 ± 2, 286 ± 9

NC(S)=C=C1SC1=O < NSC(=C=O)C#CS < NSC1=C(C=S)C1=O < NSC1=C(O)C1=C=S
0, 12 ± 2, 20 ± 2, 161 ± 2

CC1=C(N)C(F)CC1 < CC1(/C(N)=C/F)CC1 < CC[C@@]1(C)C(=N)[C@@H]1F
0, 119 ± 2, 185 ± 2